Calculated reactions, lowest barriers found (electronic energies, gas phase; reactants and products apart)

From C=C(C)C1CS1.CCO
* CCOC(C)(C)C1CS1, barrier 207 ± 3 kJ/mol, energy change -71 ± 3 kJ/mol
* CCOC[C@H](C)[C@@H]1CS1, barrier 237 ± 3 kJ/mol, energy change -68 ± 3 kJ/mol


From CC(=O)OC1CS1.CCO
* CCOC(CS)OC(C)=O, barrier 150 ± 3 kJ/mol, energy change -98 ± 3 kJ/mol


From C1CS1.CCO
* CCOCCS, barrier 195 ± 2 kJ/mol, energy change -60 ± 2 kJ/mol
* C1CS1.CC=O.[H][H], barrier 288 ± 2 kJ/mol, energy change 99 ± 2 kJ/mol


From CCO.COCC1CS1
* CCOC(CS)COC, barrier 186 ± 3 kJ/mol, energy change -54 ± 3 kJ/mol


From CCO.OCCC1CS1
* CCOCC(S)CCO, barrier 196 ± 3 kJ/mol, energy change -54 ± 3 kJ/mol


From CC#CC1CS1.CCO
* CC#CC(S)COCC, barrier 193 ± 3 kJ/mol, energy change -52 ± 3 kJ/mol
* CCO/C(C)=C/C1CS1, barrier 194 ± 3 kJ/mol, energy change -142 ± 3 kJ/mol
* C/C=C(/OCC)C1CS1, barrier 212 ± 3 kJ/mol, energy change -131 ± 3 kJ/mol
* CC(CCO)C1=CCS1, barrier 325 ± 9 kJ/mol, energy change -141 ± 3 kJ/mol